Calculated relative energies of isomers, kcal/mol (electronic energies, gas phase; best shapes found; from a machine-learned potential, ±0.6 kcal/mol)

isomer,energy
C[C@@]12CC[C@@H]([C@H]1Cl)[C@@H](F)C2,0
CC1=C(Cl)[C@@H]([C@H](C)F)CC1,10
C[C@H](F)C1=C[C@](C)(Cl)CC1,10

isomer,energy
CCC(=N)/N=C(\C)O,0
C=C(O)/N=C(\N)CC,7
C=C([O-])NC(=[NH2+])CC,14

isomer,energy
C/C(C=O)=C(/N)Br,0
CC(C=O)C(=N)Br,4
C/C(=C\O)C(=N)Br,8
C[C@@H]1C(Br)=N[C@@H]1O,20
CC(C=O)/C=N\Br,26

isomer,energy
C/C=C(\O)B(O)SC,0
CCC(=O)B(O)SC,1
C/C=C(/O)B(O)SC,4
CCC1(O)OB1SC,29